Calculated reactions (electronic energies, gas phase; closed-shell steps only; from a machine-learned potential)

**C[C@]12C[C@](N)(N1)[C@@H](F)[C@@H]2F**

| product | barrier (kcal/mol) |
|---|---|
| C[C@]1([C@@H](F)CF)CC(N)=N1 | 72 ± 1 |
| C[C@]1(CF)NC(N)=C[C@@H]1F | 75 ± 2 |
| C[C@@]1(N)CC(=N)[C@@H](F)[C@@H]1F | 83 ± 1 |